Calculated reactions, lowest barriers found (gas phase, electronic energies; relative to separate molecules; from a machine-learned potential)

Start: COCC1=CN=CNO1
- COCC(=O)/C=N\C=N: activation energy 0.62 ± 0.03 eV, reaction energy -1.37 ± 0.03 eV  (ring opening)
- C=C1C=NC(OC)NO1: activation energy 2.80 ± 0.03 eV, reaction energy -0.21 ± 0.03 eV  ([1,5] shift of a group)

Start: C=C(Cl)OCO.ON1NC1=S
- OCOC1(Cl)CS/C(=N\O)N1: activation energy 0.74 ± 0.09 eV, reaction energy -3.80 ± 0.04 eV

Start: C=N/C(C)=C\C
- C=C/C(C)=N\C: activation energy 1.62 ± 0.02 eV, reaction energy 0.02 ± 0.02 eV  ([1,5] hydrogen shift)
- CC1=NCC1C: activation energy 1.88 ± 0.02 eV, reaction energy 0.06 ± 0.02 eV  (ring closure (ring of 4))
- C/N=C1\CC1C: activation energy 3.07 ± 0.09 eV, reaction energy 0.89 ± 0.02 eV